Substitution at sulfur, calculated reaction energy (electronic energies, gas phase; relative to the pair in contact; products in contact)

(reaction energy; kJ/mol)
CC(=O)[O-].O=S(=O)(Cl)CS | CC(=O)OS(=O)(=O)CS.[Cl-] | -77 ± 3
CC(C)CS(=O)(=O)Cl.[CH2-]C#N | CC(C)CS(=O)(=O)CC#N.[Cl-] | -210 ± 3
C=C[O-].Cc1ccc(CS(=O)(=O)Cl)cc1 | C=COS(=O)(=O)Cc1ccc(C)cc1.[Cl-] | -114 ± 4
CP(C)CS(=O)(=O)Cl.[Br-] | CP(C)CS(=O)(=O)Br.[Cl-] | 38 ± 3
O=S(=O)(Cl)Cc1cccs1.[Br-] | O=S(=O)(Br)Cc1cccs1.[Cl-] | 16 ± 3
Cc1ccc(CS(=O)(=O)Cl)cc1.[Br-] | O=S(=O)(Cl)Br.[CH2-]c1ccc(C)cc1 | 176 ± 10
CSCS(=O)(=O)Cl.[Br-] | CSCS(=O)(=O)Br.[Cl-] | 20 ± 3
CC(=O)[O-].COC(=O)CS(=O)(=O)Cl | COC(=O)CS(=O)(=O)OC(C)=O.[Cl-] | -86 ± 4
COC(=O)CS(=O)(=O)Cl.[N-]=[N+]=[N-] | COC(=O)CS(=O)(=O)N=[N+]=[N-].[Cl-] | -43 ± 4
CC(=O)[O-].O=S(=O)(Cl)Cc1ccncc1 | CC(=O)OS(=O)(=O)Cc1ccncc1.[Cl-] | -70 ± 4